Calculated start, saddle point and product (gas phase, electronic energies; ±2 kJ/mol)

C=CC(C)(C)C1(C)CO1 → CC(=O)CCC=C(C)C

23
reactant, positions in Å
C 0.37 -0.78 -2.13
C 0.02 -1.27 -0.94
C -0.27 -0.51 0.33
C -1.77 -0.65 0.63
C 0.50 -1.16 1.48
C 0.14 0.96 0.20
C 1.61 1.26 0.25
C -0.74 1.93 -0.46
O -0.65 1.89 0.97
H 0.50 0.29 -2.29
H 0.52 -1.43 -2.97
H -0.10 -2.35 -0.85
H -2.01 -1.71 0.73
H -2.02 -0.15 1.56
H -2.39 -0.24 -0.16
H 1.57 -1.20 1.28
H 0.14 -2.18 1.64
H 0.34 -0.60 2.40
H 2.17 0.63 -0.44
H 1.99 1.09 1.26
H 1.78 2.30 -0.00
H -0.30 2.80 -0.92
H -1.70 1.62 -0.86

23
transition state, 238 kJ/mol above the reactant
C 0.36 -0.41 -1.94
C -0.33 -1.11 -0.97
C -0.31 -0.58 0.42
C -1.65 -0.82 1.10
C 0.81 -1.18 1.28
C -0.08 1.02 0.16
C 1.34 1.49 0.46
C -0.49 1.24 -1.26
O -1.01 1.84 0.68
H 1.34 -0.01 -1.73
H 0.17 -0.64 -2.98
H -1.16 -1.75 -1.27
H -1.84 -1.89 1.18
H -1.66 -0.39 2.10
H -2.47 -0.35 0.55
H 1.78 -1.14 0.79
H 0.58 -2.22 1.50
H 0.88 -0.65 2.23
H 2.12 0.91 -0.03
H 1.52 1.46 1.54
H 1.41 2.53 0.14
H -0.08 2.09 -1.79
H -1.54 1.07 -1.45

23
product, -115 kJ/mol relative to the reactant
C 0.13 -0.08 -1.56
C -0.83 -0.85 -0.71
C -0.60 -1.37 0.50
C -1.69 -2.07 1.26
C 0.72 -1.30 1.22
C 0.06 1.99 -0.14
C 1.49 2.24 0.28
C -0.16 1.43 -1.53
O -0.87 2.23 0.60
H 1.16 -0.27 -1.27
H 0.03 -0.41 -2.60
H -1.84 -0.94 -1.11
H -1.41 -3.10 1.49
H -1.86 -1.57 2.22
H -2.62 -2.07 0.70
H 1.52 -0.90 0.62
H 1.01 -2.30 1.56
H 0.62 -0.68 2.11
H 2.15 1.44 -0.05
H 1.54 2.36 1.36
H 1.83 3.16 -0.20
H 0.50 1.94 -2.23
H -1.19 1.62 -1.81

Bond lengths, start to saddle to product (Å; atoms in order): C3–C6 1.53, 1.63, 3.49; C8–O9 1.43, 2.09, 2.38; C1–C8 3.36, 1.98, 1.54


C=NC=C=C1CO1 → C1=NC/C1=C1/CO1 (ring closure (ring of 4))

12
reactant, positions in Å
C 2.04 1.14 1.06
N 1.95 1.23 -0.21
C 1.29 0.19 -0.89
C 0.14 -0.33 -0.51
C -1.05 -0.73 -0.19
C -2.48 -0.72 -0.19
O -1.67 -1.70 0.54
H 1.68 0.27 1.61
H 2.50 1.95 1.61
H 1.77 -0.12 -1.81
H -3.02 -1.13 -1.03
H -3.02 -0.02 0.44

12
transition state, 121 kJ/mol above the reactant
C 1.88 0.65 0.91
N 1.97 1.17 -0.33
C 1.21 0.35 -1.05
C 0.34 -0.31 -0.19
C -0.92 -0.57 0.05
C -2.35 -0.50 -0.11
O -1.67 -1.18 1.01
H 2.21 -0.37 1.09
H 1.86 1.32 1.77
H 1.31 0.24 -2.12
H -2.85 -1.17 -0.79
H -2.88 0.40 0.18

12
product, -46 kJ/mol relative to the reactant
C 1.68 0.27 0.78
N 2.25 0.87 -0.47
C 1.12 0.71 -1.09
C 0.38 0.11 0.01
C -0.85 -0.34 0.22
C -2.21 -0.63 -0.10
O -1.58 -0.89 1.22
H 2.18 -0.64 1.08
H 1.65 0.98 1.61
H 0.90 0.97 -2.12
H -2.46 -1.53 -0.64
H -2.95 0.15 -0.08

Bond lengths, start to saddle to product (Å; atoms in order): C1–C4 2.87, 2.12, 1.52


CC(C(=O)[O-])c1ccncc1 → C/C=C(\[O-])Oc1ccncc1 ([1,3] shift of a group)

19
reactant, positions in Å
C 0.06 -0.73 -2.11
C -0.47 -1.02 -0.70
C 0.19 -2.33 -0.15
O -0.61 -3.20 0.25
O 1.44 -2.35 -0.18
C -0.20 0.15 0.21
C 1.10 0.54 0.53
C 1.29 1.63 1.36
N 0.30 2.37 1.90
C -0.94 1.98 1.59
C -1.23 0.90 0.77
H -0.21 -1.55 -2.78
H 1.15 -0.67 -2.08
H -0.34 0.20 -2.51
H -1.55 -1.18 -0.74
H 1.94 -0.04 0.16
H 2.30 1.94 1.63
H -1.74 2.56 2.02
H -2.26 0.64 0.57

19
transition state, 242 kJ/mol above the reactant
C -0.52 -0.47 -2.51
C -0.71 -0.87 -1.08
C -0.04 -2.03 -0.57
O 0.49 -2.99 -1.09
O 0.11 -1.76 0.79
C 0.11 -0.34 0.75
C 1.37 0.33 0.61
C 1.53 1.60 1.10
N 0.61 2.29 1.82
C -0.51 1.61 2.06
C -0.80 0.33 1.62
H -1.01 -1.15 -3.22
H 0.54 -0.46 -2.77
H -0.92 0.53 -2.69
H -1.68 -0.69 -0.64
H 2.16 -0.16 0.06
H 2.48 2.10 0.94
H -1.24 2.12 2.69
H -1.73 -0.15 1.88

19
product, 127 kJ/mol relative to the reactant
C -0.48 -1.37 -3.37
C -0.90 -0.96 -1.99
C -0.10 -1.22 -0.92
O 1.02 -1.73 -0.77
O -0.78 -0.80 0.35
C -0.15 0.10 1.09
C 1.00 0.80 0.71
C 1.52 1.74 1.58
N 1.01 2.06 2.78
C -0.09 1.38 3.13
C -0.69 0.41 2.35
H -1.08 -2.19 -3.78
H 0.56 -1.71 -3.34
H -0.54 -0.55 -4.09
H -1.86 -0.51 -1.82
H 1.48 0.58 -0.23
H 2.41 2.29 1.29
H -0.51 1.62 4.10
H -1.58 -0.10 2.69

Bond lengths, start to saddle to product (Å; atoms in order): C2–C6 1.50, 2.07, 3.35; O5–C6 3.01, 1.43, 1.32